Isomers by computed energy, kcal/mol (gas phase, no zero-point energy; best shapes found; machine-learned potential, ±0.8 kcal/mol)

| isomer | energy |
|---|---|
| N#CC(N)COc1ccccc1 | 0.0 |
| N#C[C@H]1CO[C@]2(C=CC=CC2)N1 | 20.9 |
| NC1=C=N[C@H]2C=CC=C[C@@H]2OC1 | 66.8 |

---

| isomer | energy |
|---|---|
| C/N=C(/C(C)=O)C(O)(Cl)C=O | 0.0 |
| C=C1O[C@H](O)[C@@](O)(Cl)/C1=N\C | 5.2 |
| C=N/C(=C(\C)O)C(O)(Cl)C=O | 6.8 |
| C=N[C@]1(C(C)=O)[C@H](O)[C@@]1(O)Cl | 22.5 |
| C=C([O-])/C(=[NH+]/C)C(O)(Cl)C=O | 26.8 |